Addition: 10 computed examples (gas phase, electronic energies; relative to the pair in contact; from a machine-learned potential, ±2 kJ/mol)

(barrier, reaction energy; kJ/mol)
C=C=CCC.[CH2-]C#N → [CH2-]/C(=C\CC)CC#N: 56, -94
C=C=CN(C)C.[O-]O → CN(C)/C=[C-]\COO: 64, 61
C=C=CBr.C[S-] → [CH2-]/C(=C\Br)SC: 32, -46
C=C=Cc1ccncc1.C[S-] → C=C(C=C1C=C[N-]C=C1)SC: 23, -89
C=C=Cc1ccc(Cl)cc1.[OH-] → C=C(O)[CH-]c1ccc(Cl)cc1: 26, -143
C=C=Cc1ccc(Cl)cc1.[NH4+] → C=C([NH3+])Cc1ccc(Cl)cc1: 166, -85
C=C=CC(F)F.[Cl-] → FC(F)/C=[C-]/CCl: 146, 139
C=C=CCCl.C=[O+]C → [CH2+]/C(=C\CCl)COC: 24, -57
C=C=CC(=O)OC.C[S-] → C=C(/C=C(\[O-])OC)SC: 31, -106
C=C=CCO.C=[NH2+] → C#CC(CO)[NH2+]C: 151, -49